Ring opening: 7 computed examples (gas phase, no zero-point energy; closed-shell steps only; from a machine-learned potential)

(reaction energy, barrier; eV)
C[C@]12N=C[C@H]1C2=O → CC1=NC=CC1=O: -2.24 ± 0.02, 0.24 ± 0.09
CCC1=C(O)C1(O)O → CCC([C]O)=C(O)O: -0.42 ± 0.01, 0.86 ± 0.01
OC1=N[C@H](F)[C@H]1O → O/C=C(O)/N=C/F: -0.15 ± 0.02, 1.14 ± 0.02
C=C1SC=C1N → C=C=C(N)C=S: 0.26 ± 0.02, 1.36 ± 0.02
CC1(N=O)C=CC1 → C=C/C=C(\C)N=O: -0.68 ± 0.02, 1.57 ± 0.09
C#CN1N[C@H]1[C@H](C)Cl → C#C[N-]/[NH+]=C/C(C)Cl: -0.02 ± 0.02, 1.64 ± 0.02
C=C(O)[C@](C)(N)[C@@]1(C)NO1 → C=C(O)C(C)(N)/C(C)=[NH+]/[O-]: -0.21 ± 0.03, 2.10 ± 0.03